Computed reactions, easiest found (electronic energies, gas phase; products apart)

Reactions of CP(C)C1(O)OCCC1=O

| product | reaction energy (kJ/mol) | barrier (kJ/mol) |
|---|---|---|
| CP(C)C(=O)C(=O)CCO | +7 ± 3 | 179 ± 3 |
| CPC.O=C1CCOC1=O | +37 ± 3 | 187 ± 3 |
| CP(C)[C@@]12OCC[C@]1(O)O2 | +69 ± 3 | 208 ± 3 |
| CP(C)C1(O)O/C1=C/CO | +169 ± 3 | 303 ± 3 |
| C.CP1OC12OCCC2=O | +72 ± 3 | 335 ± 3 |

---

Reactions of C[C@@]12B[C@@H]1O[SiH2]S2

| product | reaction energy (kJ/mol) | barrier (kJ/mol) |
|---|---|---|
| CC12[BH2-]C1=[O+][SiH2]S2 | -9 ± 2 | 12 ± 2 |
| CBC1=CO[SiH2]S1 | -284 ± 2 | 21 ± 2 |
| B=C=C(C)S[SiH2]O | -121 ± 2 | 114 ± 2 |

---

Reactions of CC1NC=NC1=S

| product | reaction energy (kJ/mol) | barrier (kJ/mol) |
|---|---|---|
| CC1S/C1=N/C=N | +121 ± 2 | 174 ± 2 |
| Cc1[nH]cnc1S | -40 ± 2 | 226 ± 2 |
| CC1N=CN=C1S | +13 ± 2 | 369 ± 3 |
| C.S=C1C=NC=N1 | +126 ± 2 | 385 ± 2 |

---

Reactions of CCC/C(F)=C(\C)C1CP1

| product | reaction energy (kJ/mol) | barrier (kJ/mol) |
|---|---|---|
| CCC/C(F)=C(C)/C=C\P | +17 ± 3 | 208 ± 9 |
| CCC/C(F)=C(\C)CC=P | +16 ± 3 | 231 ± 3 |
| CCC=C=C(C)C1CP1.F | +102 ± 3 | 302 ± 3 |
| C=C(F)C(=C)C1CP1.CC | +91 ± 3 | 308 ± 9 |
| CC/C=C(F)/C(C)=C/PC | -13 ± 3 | 359 ± 3 |
| CCCC1=C(C)C1CPF | +35 ± 3 | 376 ± 3 |

---

Reactions of C[C@@H]1CN=C(N=O)[C@@H](Br)[C@@H]1O

| product | reaction energy (kJ/mol) | barrier (kJ/mol) |
|---|---|---|
| Br.C[C@@H]1C=NC(N=O)=C[C@@H]1O | +72 ± 9 | 208 ± 4 |
| CC1C=C(Br)C(N=O)=NC1.O | +67 ± 3 | 289 ± 3 |
| CC(C=O)C/N=C(\CBr)N=O | +60 ± 3 | 382 ± 3 |
| CCC/N=C(/N=O)C(Br)C=O | +69 ± 3 | 399 ± 3 |

---

Reactions of C=N/C(=C\OC)CCl

| product | reaction energy (kJ/mol) | barrier (kJ/mol) |
|---|---|---|
| C=[N+](C)/C(=C\[O-])CCl | -3 ± 2 | 229 ± 3 |
| CC/N=C(\C=O)CCl | -69 ± 2 | 235 ± 2 |
| C/N=C1\[C@@H](Cl)[C@@H]1OC | +105 ± 2 | 269 ± 2 |
| C/N=C1/[C@@H](OC)[C@H]1Cl | +110 ± 2 | 278 ± 3 |
| C=NC([C]OC)CCl | +225 ± 2 | 317 ± 2 |

---

Reactions of C/C=N\C/C(O)=N\C

| product | reaction energy (kJ/mol) | barrier (kJ/mol) |
|---|---|---|
| C/C=N\CC(=O)NC | -77 ± 2 | 133 ± 2 |

---

Reactions of C#CN(C#CO)C(N)O

| product | reaction energy (kJ/mol) | barrier (kJ/mol) |
|---|---|---|
| C#CN=C=CO.NC=O | -63 ± 3 | 86 ± 3 |
| C=C=NC#CO.NC=O | -67 ± 3 | 89 ± 3 |
| C=C=NC#CO.N=CO | -22 ± 3 | 119 ± 3 |
| C#CNC#CO.NC=O | 0 ± 3 | 129 ± 3 |
| C#CNC#CO.N=CO | +45 ± 3 | 168 ± 3 |
| C=C1C(=C=O)N1C(N)O | -100 ± 3 | 178 ± 3 |